Easiest reactions found, calculated (gas phase, no zero-point energy; products apart; machine-learned potential)

From C=CC(C)C(CO)CO
  C[C@@H]1[C@@H](CO)CO[C@@H]1C   barrier 224 ± 2 kJ/mol, ΔE = -56 ± 2 kJ/mol
  C[C@@H]1[C@H](CO)CO[C@H]1C   barrier 225 ± 2 kJ/mol, ΔE = -61 ± 2 kJ/mol
  C[C@@H]1[C@@H](CO)CO[C@H]1C   barrier 227 ± 2 kJ/mol, ΔE = -61 ± 2 kJ/mol
  C/C=C/C.O/C=C/CO   barrier 243 ± 2 kJ/mol, ΔE = 72 ± 2 kJ/mol
  C[C@@H]1CCOC[C@H]1CO   barrier 282 ± 2 kJ/mol, ΔE = -59 ± 2 kJ/mol
  C=CC(C)C(=C)CO.O   barrier 305 ± 2 kJ/mol, ΔE = 44 ± 2 kJ/mol
  C[C@@H]1[C@@H](CO)CC[C@@H]1O   barrier 389 ± 9 kJ/mol, ΔE = -81 ± 2 kJ/mol
  C=CC(C)CCO.C=O   barrier 393 ± 2 kJ/mol, ΔE = 78 ± 2 kJ/mol
  C[C@@H]1CC[C@@H](O)[C@@H]1CO   barrier 419 ± 2 kJ/mol, ΔE = -82 ± 2 kJ/mol